Isomers, calculated energies in kcal/mol (electronic energies, gas phase; best shapes found)

C=Cc1oc[n+](C)c1[S-] < CNC1C=CC(=C=S)O1 < C[N+]1=CC[C@H]2C(=O)[C@]21[S-] < CN1C(=S)C2=CCC1O2 < C=[N+]1C([S-])=C2CCC1O2 < CN1C2=C3O[C@H]1C[C@@H]3S2 < CN1C(S)=C2C=CC1O2 < CN1C(=S)[C@]23C[C@H]2[C@H]1O3
0.0, 22.3 ± 0.7, 40.2 ± 0.7, 47.1 ± 0.7, 51.0 ± 2.1, 64.3 ± 0.7, 64.6 ± 0.7, 65.7 ± 0.7